Isomers by computed energy, kJ/mol (electronic energies, gas phase; best shapes found; from a machine-learned potential, ±2 kJ/mol)

CCC(CO)OC=O < CCCOCOC=O < CC[C@H]1OCO[C@H]1O < CCC(C=O)OCO < C/C=C/C(O)OCO
0, 33, 42, 67, 86

---

C=C/C=C/C(F)(F)F < FC(F)(F)C1C=CC1 < CC=C=CC(F)(F)F < FC/C=C\C=C(F)F < C=CC(F)C=C(F)F < FC(F)(F)[C@H]1[C@H]2C[C@H]21 < C=C[C@H]1[C@H](F)C1(F)F
0, 37, 58, 78, 88, 118, 145